Substituent effects on [R]CC#N with nitronium (substitution at oxygen), computed (gas phase, electronic energies; relative to the pair in contact; products in contact; lowest routes found; from a machine-learned potential, ±0.03 eV)

R = chloro: N#CCCl.O=[N+]=O → N#[O+].[O-][N+]#CCCl

R,barrier / eV,reaction energy / eV
propynyl,1.52,0.13
methyl,1.75,0.41
2-hydroxyethyl,1.75,0.40
mercapto,1.80,0.41
hydroxy,1.89,0.43
acetoxy,1.89,0.45
chloro,1.96,0.50
trifluoromethyl,2.02,0.54
cyano,2.10,0.56